Calculated reactions, lowest barriers found (gas phase, no zero-point energy; products apart; closed-shell steps only; machine-learned potential)

From CCOC#CC1=C(C)C1(C)C
  C=C1C(=C=COCC)C1(C)C   Ea = 46.8 ± 0.5 kcal/mol; reaction energy -7.9 ± 0.5 kcal/mol
  CCOC(C)=C=C1C(C)=C1C   Ea = 87.9 ± 0.5 kcal/mol; reaction energy -7.9 ± 0.5 kcal/mol
From CCN1COCC1F
  C=[N+](CC)C(F)C[O-]   Ea = 60.5 ± 0.6 kcal/mol; reaction energy 55.8 ± 0.6 kcal/mol
  C=C.FC1COCN1   Ea = 80.6 ± 0.6 kcal/mol; reaction energy 22.3 ± 0.6 kcal/mol
  CCN1COC(F)C1   Ea = 81.9 ± 0.6 kcal/mol; reaction energy -2.6 ± 0.6 kcal/mol
  CC[NH+]1CO[CH-]C1F   Ea = 85.7 ± 0.6 kcal/mol; reaction energy 74.3 ± 0.6 kcal/mol
  C1=NCOC1.CCF   Ea = 85.8 ± 0.6 kcal/mol; reaction energy 15.9 ± 0.6 kcal/mol
  CCN(C=O)C(C)F   Ea = 88.0 ± 2.1 kcal/mol; reaction energy -19.7 ± 0.6 kcal/mol
  C=NC(F)COCC   Ea = 91.2 ± 0.6 kcal/mol; reaction energy 12.1 ± 0.6 kcal/mol
From C=C(C(=N)N)C(=O)ON
  N=C(N)C1=C([O-])O[NH2+]C1   Ea = 35.3 ± 0.6 kcal/mol; reaction energy 20.9 ± 0.6 kcal/mol
  C=C1C(=O)ONC1(N)N   Ea = 46.8 ± 0.7 kcal/mol; reaction energy -1.1 ± 0.6 kcal/mol
  N=C=C(CN)C(=O)ON   Ea = 62.6 ± 0.6 kcal/mol; reaction energy 18.0 ± 0.6 kcal/mol
  C=C(C#N)C(=O)ON.N   Ea = 63.5 ± 0.7 kcal/mol; reaction energy 12.0 ± 0.6 kcal/mol
  C=C1C(=N)NC1(O)ON   Ea = 70.1 ± 0.6 kcal/mol; reaction energy 29.2 ± 0.6 kcal/mol
  C=CC(=O)ON.N=C=N   Ea = 94.7 ± 0.7 kcal/mol; reaction energy 23.2 ± 0.6 kcal/mol